Calculated relative energies of isomers, kcal/mol (electronic energies, gas phase; best shapes found; machine-learned potential, ±0.3 kcal/mol)

| isomer | energy |
|---|---|
| C=CC(=O)C(O)(Br)Br | 0.0 |
| C=C(C=O)C(O)(Br)Br | 4.0 |
| OC(Br)(Br)[C@@]12C[C@@H]1O2 | 59.9 |

| isomer | energy |
|---|---|
| CC1C=CC(O)=C1 | 0.0 |
| C=CC(O)C#CC | 36.5 |
| C=CC1O/C1=C/C | 40.7 |
| C=CC1(O)C=C1C | 47.5 |
| C=C=C1[C@@H](C)[C@@H]1O | 52.4 |
| C=C=C1[C@@H](C)[C@H]1O | 52.6 |